Loss of acetone, calculated reaction energy and barrier (gas phase, no zero-point energy; products apart; closed-shell steps only)

(reaction energy, barrier; kcal/mol)
CC(C)(Cl)OOSS>>CC(C)=O.O=S(S)Cl  -41.7 ± 0.6  7.6 ± 2.1
CC(=S)C(N)C(C)(C)O>>C/C(S)=C\N.CC(C)=O  12.6 ± 0.6  33.1 ± 0.6
CC(C)OC/C(Cl)=C\Cl>>C=C(Cl)CCl.CC(C)=O  -1.8 ± 0.6  48.5 ± 0.6
C=C(CNC)OC(C)(C)N>>C=C(N)CNC.CC(C)=O  1.0 ± 0.7  59.5 ± 0.7
CC(C)(S)OC(C)(C)NO>>CC(C)(S)NO.CC(C)=O  0.1 ± 0.7  64.4 ± 0.7
CC(C)(O)C1=CNC1>>C1=CNC1.CC(C)=O  13.0 ± 0.6  67.3 ± 0.6